Computed reactions and their energies (gas phase, no zero-point energy; machine-learned potential, ±0.6 kcal/mol)

CC/C(C=O)=C/PC

| product | reaction energy (kcal/mol) |
|---|---|
| CCC(=C/O)/C=P/C | 3 |
| CCC1(/C=P/C)CO1 | 21 |